Addition, calculated reaction energy (electronic energies, gas phase; relative to separate molecules; closed-shell steps only; machine-learned potential, ±4 kJ/mol)

(reaction energy; kJ/mol)
CN/C(N)=C\Cl.NNC(=O)O>>CN/C(=C\Cl)NC(O)(O)NN  39
C=C(S)C1=CC1.CC[C@H]1C[C@@H]1Cl>>C=C(S)C1(CC[C@H]2C[C@@H]2Cl)CC1  -189
O=C1SNC1F.OC1=C(F)SC1>>O=C1CS[C@]1(F)[C@]1(O)SN[C@H]1F  -106
C=CNC(=O)O.O=C(F)CO>>O=C(O)/N=C\CC(O)(F)CO  -12
O=C(O)C#CO.S=CO/C=N/Br>>O=C=C(C(=O)O)C(NBr)OC=S  -241